Loss of water: 6 computed examples (gas phase, no zero-point energy; products apart; closed-shell steps only)

barrier, reaction energy in kcal/mol
O=C(O)CCO>>O.O=C1CCO1  62.0 ± 0.2  +23.4 ± 0.2
C#CCC(C)O>>C#CCC=C.O  72.9 ± 0.2  +17.2 ± 0.2
C#CCC(O)CN>>C#CC/C=C/N.O  76.2 ± 0.5  +11.9 ± 0.5
COCC(C)O>>C/C=C\OC.O  75.7 ± 0.2  +13.4 ± 0.2
OCC(O)CCCl>>O.O/C=C/CCCl  79.8 ± 0.5  +12.2 ± 0.5
Nc1ccc(CC(O)Cl)cc1>>Nc1ccc(/C=C/Cl)cc1.O  76.7 ± 0.8  +16.0 ± 0.8